Calculated relative energies of isomers, kcal/mol (gas phase, no zero-point energy; best shapes found; from a machine-learned potential, ±0.5 kcal/mol)

| isomer | energy |
|---|---|
| C=C/C=N/CC(C)OC | 0.0 |
| C/C=C\N1CC(OC)C1 | 14.8 |
| C/C=C\[NH+]1C[C-](OC)C1 | 85.2 |

| isomer | energy |
|---|---|
| O=C(CCS)NO | 0.0 |
| O/N=C(\O)CCS | 1.6 |
| OC1CCSN1O | 14.2 |
| ON/C(O)=C/CS | 21.5 |